Loss of nitrogen, calculated reaction energy and barrier (gas phase, no zero-point energy; products apart; machine-learned potential)

reaction energy, barrier in kJ/mol
CCC(C)C(=O)N=[N+]=[N-] → CCC(C)N=C=O.N#N: -229 ± 3, 109 ± 3
CC(CCCO)C(=O)N=[N+]=[N-] → CC(CCCO)N=C=O.N#N: -232 ± 3, 114 ± 3
CC(CCC#N)N=[N+]=[N-] → C/C=N/CCC#N.N#N: -194 ± 3, 181 ± 9
C=CCCC(C)C(=O)N=[N+]=[N-] → C=CCCC(C)N=C=O.N#N: -227 ± 3, 109 ± 3
C=C=C(N)N=N → C=C=[C-][NH3+].N#N: +16 ± 2, 129 ± 2
N=NP1=[NH+]NC=1[O-] → N#N.OC1=PNN1: -135 ± 2, 47 ± 2
CCCCC(C)N=[N+]=[N-] → CCCC/C=N/C.N#N: -186 ± 3, 179 ± 9
CC(CCC1CC1)C(=O)N=[N+]=[N-] → CC(CCC1CC1)N=C=O.N#N: -227 ± 4, 129 ± 4
CC(CCN)N=[N+]=[N-] → C/N=C/CCN.N#N: -186 ± 2, 182 ± 9
CC(CCC1CC1)N=[N+]=[N-] → C/C=N\CCC1CC1.N#N: -179 ± 3, 187 ± 9
C=C=C(N)N=N → CC#CN.N#N: -205 ± 2, 61 ± 2
CC(CCN(C)C)N=[N+]=[N-] → C/N=C/CCN(C)C.N#N: -183 ± 3, 188 ± 9